Retro-[4+2] cycloaddition, calculated barrier and reaction energy (electronic energies, gas phase; products apart; closed-shell steps only; from a machine-learned potential, ±3 kJ/mol)

(barrier, reaction energy; kJ/mol)
- CC1=C(F)NCCC1C → C/C=C(\C)C(=N)F.C=C: 230, 117
- CCC1=NPSC(C)C1 → C=C(CC)N=P.CC=S: 242, 257
- O=C1CSC(Cl)=C=N1 → C=S.O=C=NC#CCl: 168, 107
- NC1(N)CPC=C=C1F → C#CC(F)=C(N)N.C=P: 123, 80
- O=C1CSC(Cl)=C=N1 → C=C=O.N#CC(=S)Cl: 105, -9
- O=C1SC2=CC2S1 → O=C=S.S=C1C=C1: 84, -16
- ClC1CCNC=N1 → C=C.N=C/N=C\Cl: 282, 184
- CCC1=CCN=N[SiH2]1 → C=CC(=[SiH2])CC.N#N: 37, -40
- C=CC1=NCSCC1C → C=C/C(=C\C)N=C.C=S: 220, 198
- COC1N=C(O)OCO1 → C=O.CO/C=N\C(=O)O: 112, 60